Computed activation energies (gas phase, no zero-point energy; from a machine-learned potential, ±0.6 kcal/mol)

reactant: C[C@@]12C[C@@H](OCS1)C2=O
product: C[C@@]12SCO[C@@H]1CC2=O
barrier: 43.8 kcal/mol

reactant: C[C@@]12C[C@@H](OCS1)C2=O
product: C[C@]12CC(=O)[C@H]1OCS2
barrier: 46.7 kcal/mol

reactant: C[C@@]12C[C@@H](OCS1)C2=O
product: CC1=C(O)C(OC=S)C1
barrier: 53.1 kcal/mol

reactant: C[C@@]12C[C@@H](OCS1)C2=O
product: CC1(SCO)C=CC1=O
barrier: 72.6 kcal/mol